[R]C=CC=O with hydroxylamine (addition): calculated barriers for 5 substituents R (gas phase, electronic energies; relative to separate molecules; lowest routes found; ±0.6 kcal/mol)

R = hydroxymethyl: NO.O=C/C=C/CO → OC/C=C/C(O)NO

| R | barrier (kcal/mol) | reaction energy (kcal/mol) |
|---|---|---|
| H | 30.2 | -12.5 |
| ethynyl | 31.1 | -11.3 |
| 2-furyl | 32.3 | -9.6 |
| 2-oxopropyl | 32.5 | -10.9 |
| hydroxymethyl | 32.6 | -13.8 |